Substituent effects on [R]C=CCCl with vinyl alcohol (addition), computed (gas phase, electronic energies; relative to separate molecules; lowest routes found; ±0.6 kcal/mol)

R = hydroxy: C=CO.O/C=C/CCl → C[C@H](O)[C@H](O)/C=C\Cl

| R | barrier (kcal/mol) | reaction energy (kcal/mol) |
|---|---|---|
| phenyl | 33.0 | -21.7 |
| fluoromethyl | 35.8 | -25.4 |
| cyanomethyl | 37.1 | -25.5 |
| hydroxy | 37.2 | -23.0 |
| H | 38.3 | -24.1 |